Computed reactions, easiest found (electronic energies, gas phase; reactants and products apart; from a machine-learned potential)

# C=CCC1(C)C(=C)P1F

| product | barrier (kcal/mol) | reaction energy (kcal/mol) |
|---|---|---|
| CC1=C2CC(C1)CP2F | 44.1 ± 0.6 | -3.1 ± 0.6 |
| C=CCC(=C)P(F)C=C | 59.8 ± 0.6 | -7.6 ± 0.6 |
| C=C1C(=C)P1F.C=CC | 60.2 ± 0.6 | 30.8 ± 0.6 |
| C=C=C.CC1=C(C)P1F | 65.3 ± 0.6 | 24.2 ± 0.6 |

# CN(C)CN=C=[O+]C(C)(C)C

| product | barrier (kcal/mol) | reaction energy (kcal/mol) |
|---|---|---|
| CC(C)C[O+]=C=NCN(C)C | 26.6 ± 0.8 | 12.4 ± 0.8 |
| CC(C)=[O+][C]N(C)CN(C)C | 92.9 ± 0.8 | 29.1 ± 0.8 |

# C1=C2[SiH2]CNC2C1

| product | barrier (kcal/mol) | reaction energy (kcal/mol) |
|---|---|---|
| C=CC1=CNC[SiH2]1 | 21.0 ± 0.5 | -26.5 ± 0.5 |
| C#C[SiH2]CNC=C | 50.1 ± 2.1 | 4.0 ± 0.5 |
| N=C[SiH2]C1=CCC1 | 64.2 ± 0.5 | 0.9 ± 0.5 |
| C=NC1CCC1=[SiH2] | 79.5 ± 0.5 | 26.0 ± 0.5 |

# C/C=C/[C@H]1C[C@]1(O)OC

| product | barrier (kcal/mol) | reaction energy (kcal/mol) |
|---|---|---|
| CC/C=C/CC(=O)OC | 32.8 ± 0.4 | -34.6 ± 0.4 |
| C/C=C/C(C)C(=O)OC | 54.7 ± 0.4 | -35.8 ± 0.4 |

# C=C=CCSC.Cn1[nH][nH]cco1

| product | barrier (kcal/mol) | reaction energy (kcal/mol) |
|---|---|---|
| CSC/C=C(\C)C1C=NNN(C)O1 | 32.5 ± 0.9 | -49.8 ± 0.9 |
| CSC/C=C/CC1C=NNN(C)O1 | 35.4 ± 0.9 | -49.2 ± 0.9 |

# C=C(C)C(=S)CBr

| product | barrier (kcal/mol) | reaction energy (kcal/mol) |
|---|---|---|
| CC1=C(CBr)SC1 | 31.1 ± 0.5 | 1.8 ± 0.5 |
| C=C1SC1(C)CBr | 52.7 ± 2.1 | 6.2 ± 0.5 |
| C=C(C)/C(S)=C\Br | 55.5 ± 0.5 | 6.0 ± 0.5 |
| C=C1CC1(S)CBr | 74.0 ± 0.6 | 22.8 ± 0.5 |